Lowest calculated barriers found (electronic energies, gas phase; reactants and products apart; closed-shell steps only; from a machine-learned potential, ±0.6 kcal/mol)

Start: CC1NC=NCCO1
1. C/C=N/C=N\CCO; activation energy 61.3 kcal/mol   ΔE 9.7 kcal/mol
2. CC1OCCN1C=N; activation energy 65.4 kcal/mol   ΔE -2.0 kcal/mol  ([1,3] shift of a group)
3. C=COCCNC=N; activation energy 65.9 kcal/mol   ΔE 11.3 kcal/mol
4. CC1N[C]NCCO1; activation energy 73.1 kcal/mol   ΔE 25.1 kcal/mol  ([1,2] hydrogen shift)
5. CCOC/C=N\C=N; activation energy 74.3 kcal/mol   ΔE 19.9 kcal/mol
6. C=N/C=N\C(C)OC; activation energy 93.2 kcal/mol   ΔE 21.9 kcal/mol
7. C.C1=NC=NCCO1; activation energy 98.4 kcal/mol   ΔE 14.1 kcal/mol  (loss of methane)

---

Start: CCC(O)/C=C(/F)Cl
1. C=C.O/C=C\C(F)Cl; activation energy 62.8 kcal/mol   ΔE 22.1 kcal/mol  (loss of ethylene)
2. C=C.O/C=C/C(F)Cl; activation energy 62.9 kcal/mol   ΔE 23.5 kcal/mol  (loss of ethylene)
3. C/C=C/C=C(/F)Cl.O; activation energy 69.4 kcal/mol   ΔE 8.1 kcal/mol  (loss of water)
4. CCC=C=C(F)Cl.O; activation energy 72.5 kcal/mol   ΔE 29.5 kcal/mol  (loss of water)
5. C/C=C\C=C(\F)Cl.O; activation energy 75.4 kcal/mol   ΔE 9.0 kcal/mol  (loss of water)
6. CCC(O)C#CCl.F; activation energy 82.0 kcal/mol   ΔE 31.4 kcal/mol  (loss of hydrogen fluoride)
7. C=C(F)Cl.CCC=O; activation energy 87.6 kcal/mol   ΔE 14.1 kcal/mol
8. CC.O=C/C=C(/F)Cl; activation energy 93.0 kcal/mol   ΔE 12.6 kcal/mol  (loss of ethane)

---

Start: C1=CCNSC=1.CC1=C=NCN1
1. C[C@]12NCN=C1[C@@H]1SNCC=C12; activation energy -4.5 kcal/mol   ΔE -77.2 kcal/mol  ([2+2] cycloaddition)